Easiest reactions found, calculated (gas phase, electronic energies; reactants and products apart; closed-shell steps only)

Reactions of FCC1=CCSC1
  C=C(CF)C1CS1   barrier 253 ± 9 kJ/mol, energy change 69 ± 2 kJ/mol
  C=CC(C=S)CF   barrier 277 ± 2 kJ/mol, energy change 90 ± 2 kJ/mol
  F[C@@]12CSC[C@@H]1C2   barrier 307 ± 9 kJ/mol, energy change 28 ± 2 kJ/mol
  C=C1C=CSC1.F   barrier 321 ± 2 kJ/mol, energy change 29 ± 2 kJ/mol

Reactions of C1N=NC2(CN2)O1
  NCc1nnco1   barrier 215 ± 2 kJ/mol, energy change -161 ± 2 kJ/mol
  CNc1nnco1   barrier 244 ± 2 kJ/mol, energy change -160 ± 2 kJ/mol
  C1=[NH+][N-]C2(CN2)O1   barrier 254 ± 2 kJ/mol, energy change 92 ± 2 kJ/mol
  OC/N=N\C1=NC1   barrier 277 ± 2 kJ/mol, energy change 138 ± 2 kJ/mol

Reactions of C=C(N)C(C)C(=C)OC=N
  C#N.C=C(N)C(C)C(C)=O   barrier 156 ± 3 kJ/mol, energy change -14 ± 3 kJ/mol
  C=C1OC(N)CC(N)=C1C   barrier 222 ± 3 kJ/mol, energy change -79 ± 3 kJ/mol
  C/C=C(/C)OC=N.C=C=N   barrier 268 ± 3 kJ/mol, energy change 123 ± 3 kJ/mol
  C=C(OC=N)C(C)C(C)=N   barrier 289 ± 3 kJ/mol, energy change -4 ± 3 kJ/mol
  C=C(OC=N)[C@@]1(C)C[C@H]1N   barrier 331 ± 3 kJ/mol, energy change 55 ± 3 kJ/mol

Reactions of C=N[C@@H](O)[C@H](C)CC(=S)NN
  C=N[C@@H](O)[C@H](C)C/C(S)=N\N   barrier 164 ± 3 kJ/mol, energy change 45 ± 3 kJ/mol
  C=N[C@H]1O[C@]([S-])([NH2+]N)C[C@H]1C   barrier 207 ± 3 kJ/mol, energy change 95 ± 3 kJ/mol
  C=N.CC(C=O)CC(=S)NN   barrier 209 ± 3 kJ/mol, energy change 59 ± 3 kJ/mol
  C=NC=O.CCCC(=S)NN   barrier 405 ± 3 kJ/mol, energy change 61 ± 3 kJ/mol
  C=CC.C=NC=O.NNC=S   barrier 407 ± 3 kJ/mol, energy change 180 ± 3 kJ/mol

Reactions of CC1(C=S)OCCCO1
  C/C(=C/S)OCCC=O   barrier 194 ± 3 kJ/mol, energy change 19 ± 3 kJ/mol
  C[C@]12OC[C@H](CO1)[C@@H]2S   barrier 256 ± 3 kJ/mol, energy change -56 ± 3 kJ/mol
  C=C(C=S)OCCCO   barrier 271 ± 3 kJ/mol, energy change 46 ± 3 kJ/mol
  CC(=C=S)OCCCO   barrier 292 ± 3 kJ/mol, energy change 91 ± 3 kJ/mol
  SC1CC12OCCCO2   barrier 296 ± 9 kJ/mol, energy change 44 ± 3 kJ/mol
  C=CCOC(C)(O)C=S   barrier 348 ± 3 kJ/mol, energy change 41 ± 3 kJ/mol

Reactions of C/C(=C\S)CS.C=C=C/C=C/N
  C=C1C=C[C@@H](N)[C@@](C)(CS)[C@@H]1S   barrier 95 ± 4 kJ/mol, energy change -218 ± 4 kJ/mol

Reactions of CC1(F)CN2ON2S1
  CC1(F)C[N+]([O-])=NS1   barrier 71 ± 9 kJ/mol, energy change -183 ± 2 kJ/mol
  CC1(F)CN=[N+]([O-])S1   barrier 134 ± 9 kJ/mol, energy change -183 ± 2 kJ/mol
  CC1(F)C[N-]ON=[S+]1   barrier 156 ± 9 kJ/mol, energy change 38 ± 2 kJ/mol
  CC(F)([S-])C[N+]1=NO1   barrier 208 ± 9 kJ/mol, energy change 185 ± 9 kJ/mol
  CC1=CN2ON2S1.F   barrier 239 ± 2 kJ/mol, energy change 55 ± 2 kJ/mol
  CC(F)(C=N)SN=O   barrier 338 ± 3 kJ/mol, energy change -172 ± 2 kJ/mol

Reactions of N=C[SiH2]CBr
  N/C=[SiH]/CBr   barrier 225 ± 2 kJ/mol, energy change 78 ± 2 kJ/mol
  C[SiH](Br)C=N   barrier 227 ± 2 kJ/mol, energy change -168 ± 2 kJ/mol
  N=CC[SiH2]Br   barrier 233 ± 2 kJ/mol, energy change -154 ± 1 kJ/mol
  BrC[SiH]1CN1   barrier 260 ± 2 kJ/mol, energy change 4 ± 2 kJ/mol

Reactions of C=C=C(O)/C(N)=C(/C)C=C
  C=C1CC=C(C)C(N)=C1O   barrier 80 ± 3 kJ/mol, energy change -169 ± 3 kJ/mol
  C=C1C(=O)C(N)=C(C)C1C   barrier 192 ± 3 kJ/mol, energy change -221 ± 3 kJ/mol

Reactions of C/C=C(\S)OC
  CC=C=S.CO   barrier 159 ± 2 kJ/mol, energy change 81 ± 2 kJ/mol
  CCC(=S)OC   barrier 205 ± 2 kJ/mol, energy change -69 ± 2 kJ/mol
  C=CC(=S)OC.[H][H]   barrier 223 ± 2 kJ/mol, energy change 82 ± 2 kJ/mol
  CC#CS.CO   barrier 326 ± 2 kJ/mol, energy change 129 ± 2 kJ/mol
  CO/C=C(/C)S   barrier 456 ± 2 kJ/mol, energy change -4 ± 2 kJ/mol

Reactions of CC#CN.Oc1cnsc1
  C/C=C(\N)C1SN=CC1=O   barrier 75 ± 3 kJ/mol, energy change -149 ± 3 kJ/mol
  CC(=C=N)C1NSC=C1O   barrier 133 ± 3 kJ/mol, energy change -23 ± 3 kJ/mol

Reactions of C/C=N\C(O)(P)C(=O)P(C)S
  CC=N.CP(S)C(=O)C(=O)P   barrier 162 ± 3 kJ/mol, energy change 47 ± 3 kJ/mol
  C/C=N\[C@@]1(P)O[C@@]1(O)P(C)S   barrier 189 ± 3 kJ/mol, energy change 62 ± 3 kJ/mol
  C/C=N\C(=P)C(=O)P(C)S.O   barrier 199 ± 3 kJ/mol, energy change 29 ± 3 kJ/mol
  C=C/N=C(/O)P.CP(S)C=O   barrier 236 ± 3 kJ/mol, energy change 65 ± 3 kJ/mol